Computed reactant, transition state and product (gas phase, electronic energies; from a machine-learned potential, ±0.6 kcal/mol)

CC(O)(C#N)CSCO → C=O.CC(O)(C#N)CS (loss of formaldehyde)

Reactant (Å):
C -2.067 0.006 -0.709
C -0.999 -0.215 0.350
O -0.673 1.041 0.889
C -1.547 -1.088 1.423
N -1.951 -1.797 2.243
C 0.223 -0.964 -0.212
S 1.172 -0.055 -1.451
C 2.491 0.591 -0.405
O 2.081 1.549 0.548
H -2.440 -0.944 -1.087
H -1.636 0.585 -1.522
H -2.892 0.565 -0.274
H 0.262 1.056 1.137
H -0.120 -1.891 -0.672
H 0.899 -1.232 0.601
H 3.232 0.998 -1.094
H 2.935 -0.225 0.159
H 1.711 2.298 0.072

Transition state (Å), 55.2 kcal/mol above it:
C -2.131 -0.001 -0.786
C -1.154 0.031 0.376
O -1.067 1.374 0.796
C -1.677 -0.815 1.479
N -2.055 -1.487 2.341
C 0.224 -0.541 0.014
S 1.047 0.399 -1.294
C 2.979 0.130 -0.468
O 2.802 1.001 0.483
H -2.239 -1.016 -1.163
H -1.761 0.642 -1.581
H -3.101 0.363 -0.457
H -0.460 1.437 1.540
H 0.117 -1.571 -0.319
H 0.875 -0.505 0.891
H 3.550 0.406 -1.359
H 3.050 -0.935 -0.217
H 1.683 1.368 -0.279

Product (Å), at 13.7 kcal/mol:
C -2.284 0.063 -0.581
C -0.973 -0.092 0.170
O -0.528 1.202 0.501
C -1.212 -0.879 1.408
N -1.379 -1.511 2.362
C 0.091 -0.865 -0.629
S 0.609 -0.021 -2.144
C 3.139 0.644 0.687
O 2.212 1.031 1.361
H -2.698 -0.913 -0.828
H -2.103 0.620 -1.497
H -2.991 0.606 0.038
H 0.343 1.139 0.922
H -0.307 -1.831 -0.934
H 0.951 -1.046 0.014
H 4.171 0.729 1.050
H 2.984 0.198 -0.306
H 0.657 1.200 -1.597

Changing bonds at start, saddle and product (Å; atoms numbered as listed): S7–C8 1.80, 2.12, 3.85; O9–H18 0.96, 1.40, 3.35; S7–H18 2.85, 1.54, 1.34


CC12CSN(CO1)C2 → CC1(CS)CN=CO1

Reactant (Å):
C -0.123 1.863 0.341
C 0.094 0.399 0.066
C 1.447 0.053 -0.559
S 1.169 -1.676 -1.120
N -0.473 -1.700 -0.536
C -0.437 -1.667 0.923
O -0.010 -0.340 1.292
C -0.932 -0.325 -0.806
H 0.643 2.242 1.014
H -0.084 2.432 -0.587
H -1.095 2.012 0.808
H 1.691 0.694 -1.406
H 2.230 0.100 0.193
H -1.441 -1.833 1.314
H 0.259 -2.407 1.307
H -1.945 -0.186 -0.430
H -0.869 -0.096 -1.866

Transition state (Å), 54.5 kcal/mol above it:
C -0.144 1.765 0.388
C 0.078 0.301 0.071
C 1.520 0.103 -0.419
S 1.993 -1.567 -0.873
N -1.400 -1.554 -0.317
C -0.629 -1.701 0.863
O -0.127 -0.443 1.271
C -0.981 -0.289 -0.880
H 0.578 2.110 1.127
H -0.037 2.371 -0.511
H -1.146 1.904 0.790
H 1.657 0.689 -1.335
H 2.203 0.490 0.335
H -1.193 -2.142 1.683
H 0.213 -2.382 0.601
H -1.857 0.361 -0.952
H -0.607 -0.449 -1.894

Product (Å), at -12.6 kcal/mol:
C -0.229 1.655 0.493
C 0.048 0.235 0.041
C 1.455 0.119 -0.527
S 1.947 -1.551 -1.012
N -1.773 -1.317 -0.068
C -1.125 -1.404 1.015
O -0.035 -0.623 1.214
C -1.062 -0.321 -0.875
H 0.506 1.977 1.229
H -0.196 2.334 -0.358
H -1.220 1.710 0.942
H 1.521 0.720 -1.434
H 2.175 0.517 0.188
H -1.362 -2.067 1.834
H 1.881 -2.073 0.217
H -1.749 0.462 -1.192
H -0.656 -0.809 -1.760

Changing bonds at start, saddle and product (Å; atoms numbered as listed): S4–N5 1.74, 3.44, 3.85; C6–H15 1.09, 1.11, 3.18; S4–H15 2.69, 2.45, 1.34